Isomers, calculated energies in kcal/mol (gas phase, electronic energies; best shapes found)

isomer,energy
O=C=C1C2CSC(=O)N12,0.0
O=C=C([O-])C1C[S+]=C=N1,38.7 ± 2.1
O=C=C1OC2=NC1CS2,64.7 ± 2.1

isomer,energy
C[C@@H]1[C@@H]2S[C@@H]2CC(=O)[C@H]1C,0.0
C[C@@H]1[C@H](S)C=CC(=O)[C@H]1C,0.3 ± 0.7
C[C@@H]1[C@H](C=S)CC(=O)[C@H]1C,5.5 ± 0.7
C[C@@H]1C(O)=CC=C(S)[C@H]1C,7.1 ± 0.7
C[C@@H]1[C@@H]2S[C@@H]2C=C(O)[C@H]1C,8.4 ± 0.7
C=CC(C)C(=O)C/C=C/S,26.4 ± 0.7

isomer,energy
O=C=C1C=CC=N1,0.0
N=C=CC=C=C=O,41.4 ± 0.5
O=C=C1C=C[C]N1,41.8 ± 0.5

isomer,energy
CNC(C#N)C(C)(C)N,0.0
CNCC(=N)CC(C)=N,12.4 ± 0.6
CN/C=C(\N)CC(C)=N,12.9 ± 0.6
CN[C@@H]1C(=N)C[C@]1(C)N,20.8 ± 0.6

isomer,energy
C=C(C)C(=S)CF,0.0
CC1=C(CF)SC1,2.0 ± 0.5
CC1[CH-][S+]=C1CF,42.8 ± 0.5

isomer,energy
C[C@@H]1C[C@H]2CC[Si@]1(N)C2,0.0
C=CC[C@H]1CC[Si@H](N)C1,17.5 ± 0.6
C[C@@H]1CC[Si](=N)[C@H](C)C1,30.2 ± 0.6
CCCC1CC[Si](=N)C1,32.4 ± 0.6
CC[C@@H]1C[C@@H](C)[Si](=N)C1,33.6 ± 0.6

isomer,energy
C=C(CCl)C(N)=S,0.0
NC(=S)C1(Cl)CC1,4.8 ± 0.5
C=C/C(Cl)=C(/N)S,11.1 ± 0.5
N=C(S)C1(Cl)CC1,18.8 ± 0.5

isomer,energy
CC(C)=C(C=O)CCl,0.0
C=C1C(Cl)OC1(C)C,16.8 ± 0.6
CC1(C)OC=C1CCl,21.0 ± 0.6

isomer,energy
C=C[C@@]12CO[C@@H](CN1C)O2,0.0
C=C=C1OC(OC)CN1C,24.1 ± 0.7
C=C[C-]1OC(OC)C=[N+]1C,29.9 ± 0.7
C=C=C1OC(OC)[CH-][NH+]1C,80.2 ± 0.7

isomer,energy
C=C(C)Nc1n[nH]c(=O)o1,0.0
C=C(C)NC(=O)NN=C=O,10.6 ± 0.7
C=C(C)NC1N=NC(=O)O1,23.3 ± 0.7
CC1=NC(NN=C=O)OC1,25.7 ± 0.7
C=C(C)[NH2+]/C([O-])=N/N=C=O,40.4 ± 0.7
C=C(C)N1C(=O)NN2OC21,51.1 ± 0.7